Lowest calculated barriers found (gas phase, no zero-point energy; reactants and products apart; closed-shell steps only; from a machine-learned potential)

Start: CCB/C(F)=C/ON(C)C
1. CC[BH-]1C(F)(C=O)[N+]1(C)C; Ea = 35.5 ± 2.1 kcal/mol   reaction energy -42.3 ± 0.7 kcal/mol


Start: C#CCCC(C)OP(=O)(OC)OC
1. C#CCCC=C.COP(=O)(O)OC; Ea = 46.8 ± 0.9 kcal/mol   reaction energy +18.3 ± 0.9 kcal/mol
2. C=C(C)OP(=O)(OC)OC.C=C=C; Ea = 62.0 ± 0.9 kcal/mol   reaction energy +24.1 ± 0.9 kcal/mol
3. C#CCCC1CP(O)(OC)(OC)O1; Ea = 67.3 ± 0.9 kcal/mol   reaction energy +36.5 ± 0.9 kcal/mol


Start: C=C1C(Cl)=C(C)NC1C
1. CC1=NC(C)C(C)=C1Cl; Ea = 82.1 ± 0.7 kcal/mol   reaction energy -9.6 ± 0.6 kcal/mol  ([1,5] hydrogen shift)
2. C=C1NC(C)C(C)=C1Cl; Ea = 91.5 ± 0.7 kcal/mol   reaction energy -0.8 ± 0.6 kcal/mol  ([1,5] hydrogen shift)
3. C=C=C(Cl)/C(C)=N\CC; Ea = 111.4 ± 0.6 kcal/mol   reaction energy +37.1 ± 0.6 kcal/mol


Start: C=C1CN1CS
1. CC1=[N+](C[S-])C1; Ea = 29.4 ± 0.4 kcal/mol   reaction energy +25.9 ± 0.4 kcal/mol  ([1,5] hydrogen shift)
2. C=C1C[NH+]1C[S-]; Ea = 37.0 ± 0.4 kcal/mol   reaction energy +28.6 ± 0.4 kcal/mol  ([1,3] hydrogen shift)
3. SCN=C1CC1; Ea = 40.5 ± 2.0 kcal/mol   reaction energy -5.0 ± 0.4 kcal/mol  ([1,3] shift of a group)
4. C=NCC(=C)S; Ea = 60.4 ± 0.4 kcal/mol   reaction energy -22.6 ± 0.4 kcal/mol


Start: C[C@H](Cl)[C@@](C)(F)[C@@H](F)CO
1. C=C[C@@](C)(F)[C@@H](F)CO.Cl; Ea = 60.7 ± 0.7 kcal/mol   reaction energy +19.0 ± 0.7 kcal/mol  (loss of hydrogen chloride)
2. C/C(Cl)=C(/C)C(F)CO.F; Ea = 66.1 ± 0.7 kcal/mol   reaction energy +13.4 ± 0.7 kcal/mol  (loss of hydrogen fluoride)
3. C[C@H](Cl)[C@@](C)(F)/C=C/O.F; Ea = 66.5 ± 0.7 kcal/mol   reaction energy +8.4 ± 0.7 kcal/mol  (loss of hydrogen fluoride)
4. C=C(F)[C@](C)(F)[C@H](C)Cl.O; Ea = 74.5 ± 0.7 kcal/mol   reaction energy +11.2 ± 0.7 kcal/mol  (loss of water)
5. C[C@@](F)(CCCl)[C@@H](F)CO; Ea = 80.1 ± 0.7 kcal/mol   reaction energy 0.0 ± 0.7 kcal/mol
6. C=O.C[C@H](Cl)[C@@](C)(F)CF; Ea = 110.3 ± 0.7 kcal/mol   reaction energy +20.7 ± 0.7 kcal/mol  (loss of formaldehyde)


Start: COC1(C#N)CCC=CO1
1. C=C(C#N)OC.C=CC=O; Ea = 49.9 ± 0.7 kcal/mol   reaction energy +30.1 ± 0.7 kcal/mol  (retro-[4+2] cycloaddition)
2. COC1=C=NC(C=O)CC1; Ea = 57.2 ± 0.7 kcal/mol   reaction energy +47.7 ± 0.7 kcal/mol  ([3,3] sigmatropic shift)
3. C=O.N=C=C1CCC=CO1; Ea = 67.1 ± 0.7 kcal/mol   reaction energy +45.9 ± 0.7 kcal/mol  (loss of formaldehyde)
4. CO/C(C#N)=C/CCC=O; Ea = 69.9 ± 0.7 kcal/mol   reaction energy +5.7 ± 0.7 kcal/mol
5. C=C/C=C\OC(=C=N)OC; Ea = 83.6 ± 0.7 kcal/mol   reaction energy +57.1 ± 0.7 kcal/mol
6. N#C[C@]12CCC[C@H](CO1)O2; Ea = 102.6 ± 0.7 kcal/mol   reaction energy -14.0 ± 0.7 kcal/mol


Start: BO.COP(=O)(OC)OC
1. CO[PH](OC)(OC)OBO; Ea = 12.7 ± 0.7 kcal/mol   reaction energy -3.1 ± 0.7 kcal/mol  (addition)
2. BOP(O)(OC)(OC)OC; Ea = 26.9 ± 0.7 kcal/mol   reaction energy +11.9 ± 0.7 kcal/mol  (addition)
3. COP(=O)(OC)O[BH2-][OH+]C; Ea = 49.9 ± 0.7 kcal/mol   reaction energy -18.3 ± 0.7 kcal/mol
4. C.COP(=O)(OC)OBO; Ea = 57.9 ± 0.8 kcal/mol   reaction energy -53.4 ± 0.7 kcal/mol
5. COP(O)(BO)(OC)OC; Ea = 76.2 ± 0.7 kcal/mol   reaction energy +27.8 ± 0.7 kcal/mol  (addition)


Start: C=[N+]=[N-].COP(=O)(OC)OCC(N)=O
1. COP(=O)(OC)OCC1(N)N=NCO1; Ea = 29.6 ± 1.0 kcal/mol   reaction energy -9.2 ± 1.0 kcal/mol  ([3+2] cycloaddition)
2. N#N.[CH2-][O+](C)P(=O)(OC)OCC(N)=O; Ea = 32.3 ± 1.0 kcal/mol   reaction energy +33.5 ± 1.0 kcal/mol  (substitution at carbon)
3. COP1(OC)(OCC(N)=O)N=NCO1; Ea = 50.0 ± 1.0 kcal/mol   reaction energy +9.1 ± 1.0 kcal/mol  ([3+2] cycloaddition)